Calculated reactions (electronic energies, gas phase; relative to separate molecules; ±0.03 eV)

reactant: F.O=C1C=C(C(F)F)C(=O)N1
product: O=C1C=C(C(F)F)C(O)(F)N1
barrier: 1.39 eV

reactant: F.O=C1C=C(C(F)F)C(=O)N1
product: NC(=O)/C=C(\C(=O)F)C(F)F
barrier: 1.73 eV

reactant: F.O=C1C=C(C(F)F)C(=O)N1
product: O=C1CC(F)(C(F)F)C(=O)N1
barrier: 2.25 eV

reactant: F.O=C1C=C(C(F)F)C(=O)N1
product: O=C1NC(=O)[C@H](C(F)F)[C@H]1F
barrier: 2.26 eV

reactant: F.O=C1C=C(S)C(=O)N1
product: O=C1C=C(S)C(O)(F)N1
barrier: 1.61 eV

reactant: F.O=C1C=C(S)C(=O)N1
product: O=C1CC(F)(S)C(=O)N1
barrier: 2.21 eV

reactant: F.O=C1C=C(S)C(=O)N1
product: O=C1NC(=O)[C@H](S)[C@H]1F
barrier: 2.60 eV